Retro-[2+2] cycloaddition, calculated (gas phase, electronic energies; products apart; closed-shell steps only)

(barrier, reaction energy; kcal/mol)
CCCPC1CON1>>C=O.CCCPC=N  34.5 ± 2.1  -27.4 ± 0.6
O=C1ON2CCC12>>C1=NCC1.O=C=O  32.8 ± 0.5  -46.3 ± 0.5
FC(=C=S)OC1CNO1>>C=N.O=COC(F)=C=S  38.0 ± 2.1  -38.0 ± 0.6
CC[C@]1(C)O[C@@H](F)S1>>CCC(C)=O.FC=S  39.5 ± 0.6  10.2 ± 0.6
NO[C@H]1C[C@@H](N)O1>>C=CON.NC=O  46.4 ± 0.5  1.5 ± 0.5
CCC1(O)CC(=S)O1>>C=C(O)CC.O=C=S  26.0 ± 0.6  -11.8 ± 0.6
FC1CC2(COC2)O1>>C=C1CC(F)O1.C=O  66.8 ± 2.1  8.4 ± 0.6
CCC1(O)CC(=S)O1>>C=C=S.CCC(=O)O  43.8 ± 0.6  8.2 ± 0.6
S[C@H]1O[C@@H]2CN12>>C1=NC1.O=CS  46.9 ± 0.5  2.5 ± 0.4
C[C@]1(F)C[C@@H]([SiH3])C1=O>>C=C[SiH3].CC(F)=C=O  56.0 ± 0.6  43.8 ± 0.6
C[C@H]1C[C@@H]2[SiH2]O[C@H](C)[C@H]12>>C=CC.CC1C=C[SiH2]O1  68.0 ± 2.1  19.6 ± 0.6
CP[C@H]1O[C@H]2CN21>>C1=NC1.CPC=O  53.6 ± 0.5  7.0 ± 0.5